Loss of hydrogen cyanide, calculated reaction energy and barrier (gas phase, no zero-point energy; products apart; closed-shell steps only; ±0.6 kcal/mol)

(reaction energy, barrier; kcal/mol)
C=NOC(=C)Br | C#N.CC(=O)Br | -50 | 18
C#CC(S)C=N | C#N.C=C=CS | +6 | 42
C=NCC(=C)/C(C)=C\Cl | C#N.C=C(C)/C(C)=C\Cl | 0 | 45
C/C=C\C(C)(C=N)CC#N | C#N.CC/C=C(\C)CC#N | +7 | 47
C=NN/C=C\C(=C)N | C#N.C=C(N)/C=C\N | -14 | 66
CCSC(C)(C)C=N | C#N.CCSC(C)C | +12 | 100